Lowest calculated barriers found (gas phase, electronic energies; relative to separate molecules; products apart, ions in contact; closed-shell steps only)

CCC1C=CC(C=O)=C1

| product | barrier (kcal/mol) | reaction energy (kcal/mol) |
|---|---|---|
| CCC1=CC=C(C=O)C1 | 24.9 ± 0.4 | -5.1 ± 0.4 |
| CCC1=CC(C=O)=CC1 | 27.5 ± 0.4 | -2.9 ± 0.4 |
| CCC1C=CC=C1C=O | 41.5 ± 0.4 | -2.2 ± 0.4 |
| O=C[C@@]12C=C[C@@H](CC1)C2 | 60.4 ± 2.0 | 0.0 ± 0.4 |

---

C=C(CN)C1=NCS1

| product | barrier (kcal/mol) | reaction energy (kcal/mol) |
|---|---|---|
| C=NC(=S)C(=C)CN | 24.8 ± 0.6 | 2.1 ± 0.6 |
| C=C(C#N)CN.C=S | 50.4 ± 0.6 | 13.8 ± 0.6 |
| C=C=C1NCS1.C=N | 60.6 ± 0.6 | 52.0 ± 0.6 |
| CC1(C2=NCS2)CN1 | 77.2 ± 0.6 | 8.7 ± 0.6 |
| C/C(CN)=C1\N=CS1 | 80.4 ± 0.6 | 2.3 ± 0.6 |

---

C/C=C(\C)CF.NC(O)CCS

| product | barrier (kcal/mol) | reaction energy (kcal/mol) |
|---|---|---|
| C[C@@H](N)[C@@H](C)CF.O=CCCS | 42.4 ± 0.8 | -4.6 ± 0.8 |
| CC[C@@](C)(CF)[C@H](S)C[C@@H](N)O | 85.1 ± 0.8 | -19.7 ± 0.8 |
| C[C@@H]([C@H](CS)[C@@H](N)O)[C@@H](C)CF | 90.1 ± 0.8 | -19.9 ± 0.8 |

---

C=C=C(C)OCC(CC)SC

| product | barrier (kcal/mol) | reaction energy (kcal/mol) |
|---|---|---|
| CC#CC.CCC(C=O)SC | 49.5 ± 0.8 | 2.0 ± 0.8 |
| CS[C@@H]1COC(C)=CC[C@@H]1C | 97.5 ± 0.8 | -31.4 ± 0.8 |

---

C[Si](C)(C)NC(=S)NOc1ccccc1

| product | barrier (kcal/mol) | reaction energy (kcal/mol) |
|---|---|---|
| C[Si](C)(C)/N=C(/S)NOc1ccccc1 | 45.7 ± 1.1 | 18.8 ± 1.1 |
| C[Si](C)(C)[NH2+]/C([S-])=N/Oc1ccccc1 | 50.9 ± 1.1 | 25.6 ± 1.1 |

---

ON(Cl)C1CN1O

| product | barrier (kcal/mol) | reaction energy (kcal/mol) |
|---|---|---|
| Cl.O=NC/C=N/O | 19.5 ± 0.5 | -22.9 ± 0.5 |
| Cl.O=NC1CN1O | 32.3 ± 2.1 | -1.4 ± 0.5 |
| C=[N+](O)/C=N\O.[Cl-] | 47.0 ± 0.5 | -5.6 ± 0.5 |
| O.ON(Cl)C1=NC1 | 70.7 ± 0.5 | -9.4 ± 0.5 |

---

CC#CNC(=S)NC

| product | barrier (kcal/mol) | reaction energy (kcal/mol) |
|---|---|---|
| CC#C/N=C(/S)NC | 38.6 ± 0.6 | 15.8 ± 0.6 |
| CC#C/N=C(\[S-])[NH2+]C | 46.3 ± 0.6 | 25.5 ± 0.6 |
| CC=C=[NH+]/C([S-])=N/C | 50.2 ± 0.6 | 27.1 ± 0.6 |
| CC#CN.CN=C=S | 54.1 ± 0.6 | 22.2 ± 0.6 |
| CC1[C]NC(=S)NC1 | 61.7 ± 2.1 | 3.5 ± 0.6 |
| CC=C=NC(=S)NC | 74.3 ± 0.6 | -4.0 ± 0.6 |
| C/C=C1/N=C(NC)S1 | 77.2 ± 0.6 | -5.9 ± 0.6 |

---

CPC(C)=C=N.OC1(Cl)SS1

| product | barrier (kcal/mol) | reaction energy (kcal/mol) |
|---|---|---|
| CP[C@@](C)(C#N)S[C@@](O)(S)Cl | 26.1 ± 0.8 | -36.6 ± 0.8 |

---

CC(=O)/C(C[SiH3])=C(\Cl)Br

| product | barrier (kcal/mol) | reaction energy (kcal/mol) |
|---|---|---|
| CC1O[SiH2]C/C1=C(/Cl)Br | 47.7 ± 0.7 | -33.9 ± 0.6 |
| CC1=C(C[SiH3])C(Cl)(Br)O1 | 50.5 ± 0.6 | 20.1 ± 0.6 |
| CC(=O)[C@@]1([C@@H](Cl)Br)C[SiH2]1 | 54.0 ± 0.6 | 3.0 ± 0.6 |
| C[C@@]1(O)/C(=C\[SiH3])[C@]1(Cl)Br | 57.8 ± 2.1 | 31.5 ± 0.6 |
| CC1=C(C(Cl)Br)C[SiH2]O1 | 59.7 ± 0.6 | -40.9 ± 0.6 |
| C=C(O)/C(C[SiH3])=C(\Cl)Br | 68.1 ± 0.7 | 11.5 ± 0.6 |
| C=C(O[SiH3])C(=C)C(Cl)Br | 70.7 ± 2.1 | -10.7 ± 0.6 |

---

CN/C(O)=C/O.CSC=C1CC1

| product | barrier (kcal/mol) | reaction energy (kcal/mol) |
|---|---|---|
| CNC(=O)[C@@H](O)[C@@H](SC)C1CC1 | 16.0 ± 0.8 | -61.5 ± 0.8 |

---

C=NNPNC.NCPCF

| product | barrier (kcal/mol) | reaction energy (kcal/mol) |
|---|---|---|
| CNPNN(C)P(CN)CF | 41.2 ± 2.1 | -16.8 ± 0.8 |

---

COC1C2=CNN21

| product | barrier (kcal/mol) | reaction energy (kcal/mol) |
|---|---|---|
| COC1N=C1C=N | 12.3 ± 0.6 | -64.2 ± 0.5 |
| COC1=C(C=N)N1 | 46.9 ± 0.5 | -34.6 ± 0.5 |